Isomers, calculated energies in kcal/mol (electronic energies, gas phase; best shapes found; machine-learned potential)

isomer,energy
C/C=C(/C)CC(C)=O,0.0
C=C1C[C@H](C)[C@H](C)O1,1.2 ± 0.3
C=C(O)C/C(C)=C\C,12.0 ± 0.3
C=C[C@]1(C)C[C@@]1(C)O,23.5 ± 0.3

---

isomer,energy
OC1C=CC(=S)O1,0.0
OC1C=COC1=S,11.0 ± 0.5
S=C1OC[C@H]2O[C@@H]12,23.2 ± 0.5
OC1=CC=[O+]C1[S-],25.6 ± 0.5
C=COC(=S)C=O,27.4 ± 0.5
S[C@]12OC=C[C@H]1O2,31.3 ± 0.5
OC1=C([S-])[O+]=CC1,45.7 ± 2.1

---

isomer,energy
COC/C=C/C#[N+][B-](F)(F)F,0.0
C=CC(C#[N+][B-](F)(F)F)OC,6.6 ± 0.8
C=[O+]CCC=C=N[B-](F)(F)F,59.5 ± 2.1

---

isomer,energy
C=C(C(=N)CC)C(C)P,0.0
CC[C@H]1NC[C@]12P[C@@H]2C,16.2 ± 0.6
C/C=C1/CNC1(P)CC,16.9 ± 0.6
CCC1=C(C(C)P)CN1,17.3 ± 0.6
C/C=C1\[NH2+]C[C-]1C(C)P,67.5 ± 0.6

---

isomer,energy
C[C@@]1(N)C(O)=CS[C@H]1O,0.0
C[C@](N)(C=O)[C@H](O)C=S,10.3 ± 0.6
CC1(N)COSC=C1O,15.8 ± 0.6
C[C@]1([C@H](O)C=S)N[C@@H]1O,28.3 ± 0.6

---

isomer,energy
O=C1C=C[C@H]2C[C@@]12Cl,0.0
C=[O+][c-]1cccc1Cl,48.1 ± 2.1
Cl[C@]12C3=C[C@H]1[C@H]2CO3,81.7 ± 2.1
ClC1=C2C=CC1CO2,86.2 ± 2.1